Calculated reactions (gas phase, no zero-point energy; relative to separate molecules; closed-shell steps only; machine-learned potential)

C1C[CH2:2][C@H:3]2CC[C@H:4]2C1=[O:1]>>C1C/[CH:2]=[CH:3]\CC/[CH:4]=C\1[OH:1]
broken C2–H5, C3–C4; formed O1–H5
activation energy 62.9 ± 0.4 kcal/mol

C1C[C@H]2C(=[O:1])[CH2:2]CC[C@@H]12>>C1C[C@H]2C([OH:1])=[CH:2]CC[C@@H]12
broken C2–H3; formed O1–H3
activation energy 68.4 ± 0.4 kcal/mol

C1CC(=[O:1])[C@@H:4]2C[CH2:3][C@@H:2]2C1>>C1C/C([OH:1])=[CH:4]/C/[CH:3]=[CH:2]/C1
broken C2–C4, C3–H5; formed O1–H5
activation energy 74.9 ± 0.4 kcal/mol

O=[C:1]1CCC[C@H]2C[CH2:2][C@H:3]21>>O=[CH:1]CCCC1C[CH:2]=[CH:3]1
broken C1–C3, C2–H4; formed C1–H4
activation energy 88.2 ± 0.4 kcal/mol

C=C=NCC[NH2:1].O=C=[N:4][O:3]C#[CH:2]>>C=C=NCC[NH:1][CH:2]=C=[O:3].O=C=[NH:4]
broken N1–H5, O3–N4; formed N1–C2, H5–N4
activation energy 4.5 ± 0.8 kcal/mol

C[Si](C)(CN[C:1](CN)=[O:2])[CH3:3]>>C[Si]1(C)CN[C:1](CN)([OH:2])[CH2:3]1
broken C3–H4; formed C1–C3, O2–H4
activation energy 70.4 ± 0.7 kcal/mol

C[Si](C)(C)C[NH:2]C(=O)[CH2:1]N>>C[Si](C)(C)C[NH2+:2]/C([O-])=[CH:1]\N
broken C1–H3; formed N2–H3
activation energy 80.4 ± 0.7 kcal/mol

C[Si:2](C)([CH2:1]NC(=O)CN)[CH3:3]>>C[Si:2](C)=[CH2:3].NCC(=O)N[CH3:1]
broken C1–Si2, C3–H4; formed C1–H4
activation energy 94.7 ± 0.7 kcal/mol

C[Si](C)(C)C[NH:3][C:2](=O)[CH2:1]N>>C[Si](C)(C)C[N:3]=[C:2]=O.N[CH3:1]
broken C1–C2, N3–H4; formed C1–H4
activation energy 104.8 ± 0.7 kcal/mol

FC[C@]1([OH:1])C[C@H]1O[SiH3:2]>>FC[C@]12C[C@H]1O[SiH2:2][O:1]2.[H:3][H:4]
broken O1–H3, Si2–H4; formed O1–Si2, H3–H4
activation energy 40.6 ± 0.6 kcal/mol

FC[C@@:2]1([OH:1])[C@H](O[SiH3])[CH2:3]1>>FC[C:2](C(O[SiH3])[CH3:3])=[O:1]
broken O1–H4, C2–C3; formed C3–H4
activation energy 62.0 ± 0.6 kcal/mol

O[C@@:1]1(CF)[CH2:2][C@H:3]1O[SiH3]>>O/[C:1](CF)=[C:3](\O[SiH3])[CH3:2]
broken C1–C2, C3–H4; formed C2–H4
activation energy 67.9 ± 0.6 kcal/mol

O[C@:1]1([CH2:2][F:3])[C@H](O[SiH3])[CH2:4]1>>O[C:1](C(O[SiH3])[CH2:4][F:3])=[CH2:2]
broken C1–C4, C2–F3; formed F3–C4
activation energy 72.1 ± 0.6 kcal/mol

FC[C@@:2]1([OH:1])[C@H](O[SiH3])[CH2:3]1>>FC[C:2]1=[CH:3]C1O[SiH3].[OH2:1]
broken O1–C2, C3–H4; formed O1–H4
activation energy 80.4 ± 0.6 kcal/mol

C[NH:3][C:2](=O)[CH:1](N)Cc1ccccc1>>C[N:3]=[C:2]=O.N[CH2:1]Cc1ccccc1
broken C1–C2, N3–H4; formed C1–H4
activation energy 106.0 ± 0.9 kcal/mol

CNC(=O)[CH:2]([NH2:1])[CH2:3]c1ccccc1>>CNC(=O)[CH:2]=[NH:1].c1ccc([CH3:3])cc1
broken N1–H4, C2–C3; formed C3–H4
activation energy 107.7 ± 0.9 kcal/mol

C#CCCNC(=O)[CH:2]([NH2:1])[Cl:3]>>C#CCCNC(=O)[CH:2]=[NH:1].[ClH:3]
broken N1–H4, C2–Cl3; formed Cl3–H4
activation energy 26.0 ± 0.7 kcal/mol

C#CCCNC([CH:1](N)Cl)=[O:2]>>C#CCCN/C(=[C:1](/N)Cl)[OH:2]
broken C1–H3; formed O2–H3
activation energy 70.3 ± 0.7 kcal/mol

C[Si:2]1([CH3:1])CCC[CH2:3]1>>C[Si:2](CCC[CH3:3])=[CH2:1]
broken C1–H4, Si2–C3; formed C3–H4
activation energy 87.2 ± 0.5 kcal/mol

C1CC[Si:2]([CH3:1])([CH3:3])C1>>C1CC[Si:2](=[CH2:1])C1.[CH4:3]
broken C1–H4, Si2–C3; formed C3–H4
activation energy 94.1 ± 0.5 kcal/mol

C[Si:1]1(C)[CH2:2]CC[CH2:3]1>>C[Si:1](C)=[CH:3]CC[CH3:2]
broken Si1–C2, C3–H4; formed C2–H4
activation energy 97.9 ± 0.5 kcal/mol

C[Si:1]1(C)CC[CH2:2][CH2:3]1>>C[SiH:1](C)CC[CH:2]=[CH2:3]
broken Si1–C3, C2–H4; formed Si1–H4
activation energy 99.6 ± 0.5 kcal/mol

C[Si:2]1([CH3:1])CC[CH2:3]C1>>C[Si@:2]12CC[C@H:3]1C2.[CH4:1]
broken C1–Si2, C3–H4; formed C1–H4, Si2–C3
activation energy 106.3 ± 0.5 kcal/mol

C[Si:2]1([CH3:1])CCC[CH2:3]1>>C[SiH:2]1CCC[CH2:3][CH2:1]1
broken C1–H4, Si2–C3; formed C1–C3, Si2–H4
activation energy 120.4 ± 2.1 kcal/mol

CN1N=NC([NH2:3])=C1CN.S=C1N2CN2N=[C:1]1[Br:2]>>CN1N=NC([NH:3][C:1]2=NN3CN3C2=S)=C1CN.[BrH:2]
broken C1–Br2, N3–H4; formed C1–N3, Br2–H4
activation energy 18.8 ± 1.2 kcal/mol

BrC1=NN2CN2[C:2]1=[S:1].CN1N=NC([NH2:3])=[C:4]1CN>>CN1N=NC(=[NH:3])[C@@:4]1(CN)[S:1][C@@H:2]1C(Br)=NN2CN21
broken N3–H5; formed S1–C4, C2–H5
activation energy 32.4 ± 1.2 kcal/mol

CN1[N:3]=NC(N)=[C:4]1CN.S=C1N2CN2[N:2]=[C:1]1Br>>CN1[N:3]2N=C(N)[C@:4]1(CN)[N:2]1N3CN3C(=S)[C@@:1]12Br
formed C1–N3, N2–C4
activation energy 34.0 ± 1.2 kcal/mol